Hydrogen transfer between molecules, calculated (gas phase, electronic energies; relative to the pair in contact; products in contact; ±3 kJ/mol)

reaction energy in kJ/mol
C=[N+]([O-])[O-].N#CCCCl | C[N+](=O)[O-].N#CC[CH-]Cl | 135
CCCC(=O)F.[CH2-]C#N | CC#N.CC/C=C(/[O-])F | -55
C[S-].O=C(F)CC(F)(F)F | CS.[O-]/C(F)=C/C(F)(F)F | -13
CC(=O)F.O=P([O-])(O)O | C=C([O-])F.O=P(O)(O)O | 43
CC(=O)CCC(=O)F.C[S-] | CC(=O)C/C=C(\[O-])F.CS | 46
CCCC(=O)F.[C-]#N | C#N.CC/C=C(\[O-])F | 33
NCCC(=O)F.[NH4+] | N.[NH3+]CCC(=O)F | 6
C=C[O-].O=C(F)Cc1ccco1 | C=CO.[O-]/C(F)=C\c1ccco1 | -53
COCCC(=O)F.C[S-] | COC/C=C(\[O-])F.CS | 16
CCCC(=O)F.[CH2-]C#N | CC#N.C[CH-]CC(=O)F | 109
CCC(=O)F.[O-]O | C/C=C(/[O-])F.OO | -60
C=C[O-].O=C(F)CC(F)F | C=CO.[O-]/C(F)=C/C(F)F | -18
CCCC(=O)F.[CH2-]C#N | CC#N.[CH2-]CCC(=O)F | 116
CC#[O+].O=C(F)Cc1cccs1 | C=C=O.O=C(F)CC1C=CC=[S+]1 | 104
C=CCCC(=O)F.[C-]#N | C#N.[CH2-]/C=C\CC(=O)F | 97